Calculated reaction energies (gas phase, no zero-point energy; relative to separate molecules; products apart, ions in contact; closed-shell steps only; machine-learned potential, ±0.6 kcal/mol)

product, reaction energy (kcal/mol)

Start: C[C@@H]1C=NC[Si@H]1N
C[C@@]12CN1C[Si@H]2N	+29.8
C/C=C\NC[SiH]=N	+45.9
C.N[SiH]1C=CN=C1	+20.2
[C-]#[N+]C[SiH](N)CC	+10.5
CC/C=N\C[SiH]=N	+44.1


Start: C[C@@H]1C(=O)ON[C@@H]2S[C@H]21
C/C=C/SC=N.O=C=O	-71.2


Start: CNC(O)CF.OCC(F)(S)S
C/[NH+]=C/CO.F.OCC(F)([S-])S	+6.7


Start: O=C[C@@H]1CC[C@H]1Cl
Cl.O=CC1=CCC1	+20.4
Cl.O=CC1C=CC1	+23.9
O/C=C1\CCC1Cl	+9.3
C=O.ClC1C=CC1	+36.1


Start: CC(=C=O)[C@@](C)(N)[C@@](C)(S)Cl
C=C(S)C(C)(N)C(C)=C=O.Cl	+15.3
C/C(C(N)=O)=C(\C)C(C)(S)Cl	-17.9
CC1=C(O)S[C@@](C)(Cl)[C@]1(C)N	-15.2
CC(=S)C(C)(N)C(C)=C=O.Cl	+13.7
CC#CO.CC(=N)C(C)(S)Cl	+46.8
C[C@@H]1C(=O)C[C@](S)(Cl)[C@]1(C)N	-24.2
C=C(Cl)C(C)(N)C(C)=C=O.S	+19.1
CC(=C=O)C(C)N.CC(=S)Cl	+18.8
C/C(N)=C(\C)C(=O)SC(C)Cl	-25.5


Start: CON(CN)C(C)(C)N
CC(C)(N)/N=C/N.CO	-28.0
C=N.CONC(C)(C)N	+20.2